Halogen transfer, calculated (gas phase, electronic energies; relative to the pair in contact; products in contact; from a machine-learned potential, ±0.8 kcal/mol)

reaction energy, barrier in kcal/mol
- CC#[O+].CC(Cl)c1ccccc1 → CC(=O)Cl.C[CH+]c1ccccc1: -11, 1
- C=[O+]C.CC(S)Cl → CC=[SH+].COCCl: -7, 2
- CC#[O+].CC(Cl)c1ccco1 → C/C=C1/C=CC=[O+]1.CC(=O)Cl: -13, 4
- CC(Cl)c1cccs1.O=[N+]=O → C/C=C1\C=CC=[S+]1.O=[N+]([O-])Cl: -11, 6
- CC(Cl)c1cccs1.O=[N+]=O → C/C=C1\C=CC=[S+]1.O=NOCl: -2, 17
- C=[OH+].FC(F)(F)c1ccc(CCCl)cc1 → F[C+](F)c1ccc(CCCl)cc1.OCF: 5, 17
- C=[O+]C.FC(F)(F)OCCCl → COCF.FC(F)=[O+]CCCl: 13, 20